Computed activation energies (gas phase, no zero-point energy; relative to separate molecules; closed-shell steps only; ±3 kJ/mol)

C/C(=C/N[O-])[S+]=O.O=CC1(Cl)CO1

| product | barrier (kJ/mol) | kind |
|---|---|---|
| CC(/C=N\OC=O)=S=O.ClC1CO1 | 220 |  |

---

CS/C=C(\O)[Si](C)(C)Cl

| product | barrier (kJ/mol) | kind |
|---|---|---|
| CS.C[Si](C)(Cl)C=C=O | 266 | loss of methanethiol |
| C.C[Si](C)(Cl)C(=O)C=S | 278 | loss of methane |

---

CC1NN=C1P.O=C=NC(F)Br

| product | barrier (kJ/mol) | kind |
|---|---|---|
| C[C@H]1C(P)=NN1/C(O)=N\[C@@H](F)Br | 138 | addition |
| C[C@H]1NN[C@]1(P)C(=O)/N=C(/F)Br | 151 | addition |
| C[C@H]1NN=C1P/C(O)=N\[C@H](F)Br | 182 | addition |
| C[C@H]1NN=C1PN(C=O)[C@H](F)Br | 205 | addition |
| C[C@H]1NN=C1PO/C=N/[C@H](F)Br | 218 | addition |

---

CC1=NCP1Br.FC1=C(S)CO1

| product | barrier (kJ/mol) | kind |
|---|---|---|
| C=C1N([C@]2(S)CO[C@H]2F)CP1Br | 178 | addition |
| Br.C[C@]12N=CP1[C@]1(S)CO[C@@]12F | 217 |  |

---

N[C@]1(Cl)C[C@@H]2O[C@@H]21

| product | barrier (kJ/mol) | kind |
|---|---|---|
| Cl.N=C1C[C@@H]2O[C@H]12 | 115 | loss of hydrogen chloride |
| N=C(Cl)CC1[CH-][OH+]1 | 248 |  |
| N[C@]1(Cl)C=C[C@@H]1O | 269 |  |

---

CO[C@H]1C=C(N)O[C@@H](O)N1

| product | barrier (kJ/mol) | kind |
|---|---|---|
| CO/C=C/C(N)=O.N=CO | 120 | retro-[4+2] cycloaddition |
| COC(CC(N)=O)NC=O | 135 |  |
| COC(/C=C(/N)O)NC=O | 140 |  |
| COC(CC(N)=O)/N=C/O | 178 |  |
| COC(N)/C=C(/N)OC=O | 209 |  |
| CO[C@H]1C=C([NH-])[OH+][C@@H](O)N1 | 290 | [1,3] hydrogen shift |

---

BN1CC1N=O.C1=CC12CO2

| product | barrier (kJ/mol) | kind |
|---|---|---|
| O=N[C@H]1CN1B[C@H]1C[C@@]12CO2 | 44 | addition |

---

C=C(F)[C@H](C=O)O[C@@](C)(N)O

| product | barrier (kJ/mol) | kind |
|---|---|---|
| C=C(F)C(O)C=O.CC(N)=O | 114 |  |
| C=C(F)[C@H]1O[C@](C)(O)N[C@H]1O | 134 |  |
| C=C(F)C(C=O)OC(C)=O.N | 143 | loss of ammonia |
| C=C(F)[C@H]1O[C@@](C)(N)O[C@H]1O | 162 |  |
| C=C(F)C(O)C=O.CC(=N)O | 195 |  |
| C[C@@]1(N)O[C@@H](C=O)[C@](C)(F)O1 | 230 |  |
| C=C(F)/C(=C\O)OC(C)(N)O | 283 | [1,3] hydrogen shift |